Isomers by computed energy, kJ/mol (gas phase, no zero-point energy; best shapes found; from a machine-learned potential, ±3 kJ/mol)

| isomer | energy |
|---|---|
| CN(C=O)C(Cl)Br | 0 |
| CO/C=N/C(Cl)Br | 67 |
| COC(Br)/N=C/Cl | 89 |
| COC(Cl)/N=C/Br | 95 |

| isomer | energy |
|---|---|
| COC(C)(Br)CC(C)=O | 0 |
| CCC(=O)C(C)(Br)OC | 7 |
| C=C[C@@H](O)[C@](C)(Br)OC | 76 |
| CO[C@]1(Br)C[C@@H]1[C@@H](C)O | 113 |
| CO[C@@](C)(Br)[C@@H]1O[C@@H]1C | 119 |

| isomer | energy |
|---|---|
| CC(C(=O)F)C(=O)ON | 0 |
| C[C@@H]1C(=O)ON[C@]1(O)F | 2 |
| C[C@@H]1C(=O)ON[C@@]1(O)F | 5 |
| C/C(C(=O)ON)=C(/O)F | 34 |

| isomer | energy |
|---|---|
| CSC(ON)C(=C\S)/N=C\N | 0 |
| CS/C(ON)=C(\C=S)NCN | 34 |
| CSC(ON)/C(C=S)=N/CN | 60 |
| C=N/C(=C\SN)C(ON)SC | 81 |